Calculated relative energies of isomers, kcal/mol (gas phase, no zero-point energy; best shapes found; ±0.6 kcal/mol)

C=C(O)C(C)C(C)=N < CC(=O)[C@]1(C)N[C@H]1C < C=C(O)C(=C)C(C)N < C=C(O)[C@]1(C)N[C@H]1C < C[C@@H]1N2[C@](C)(O)[C@@]12C < C=C(O)[C-](C)/[NH+]=C\C
0.0, 1.4, 4.6, 13.1, 27.7, 32.1